Computed reactions and barriers (gas phase, no zero-point energy; reactants and products apart; closed-shell steps only; from a machine-learned potential)

reactant: C=C[C@@H]([C@@H](C)CCC)[C@H:1]([CH3:2])[OH:3]
product: C=CC(C(C)CCC)[CH:1]=[CH2:2].[OH2:3]
bonds: broken C1–O3, C2–H4; formed O3–H4
barrier: 70.0 ± 0.4 kcal/mol
reaction energy: 14.4 ± 0.4 kcal/mol

reactant: C=C[C@@H:1]([C@@H](C)CCC)[C@H:2](C)[OH:3]
product: C=C[CH2:1]C(C)CCC.C[CH:2]=[O:3]
bonds: broken C1–C2, O3–H4; formed C1–H4
barrier: 88.3 ± 0.4 kcal/mol
reaction energy: 12.2 ± 0.5 kcal/mol

---

reactant: N(=[CH2:3])[O:4][F:5].O=C(CCl)[CH:2]=[O:1]
product: O=C(CCl)[CH:2]([O:1][CH2:3]N=[O:4])[F:5]
bonds: broken O4–F5; formed O1–C3, C2–F5
barrier: 20.3 ± 2.2 kcal/mol
reaction energy: -73.4 ± 0.7 kcal/mol

---

reactant: C#C[C:1](C=[O:2])(CC)[CH2:3][CH3:4]
product: C#C/[C:1](=C/[OH:2])CC.[CH2:3]=[CH2:4]
bonds: broken C1–C3, C4–H5; formed O2–H5
barrier: 56.3 ± 0.4 kcal/mol
reaction energy: 30.5 ± 0.4 kcal/mol

reactant: CC[C:2](C#[CH:1])(C=O)[CH2:3][CH3:4]
product: CC[C:2](=C=[CH2:1])C=O.[CH2:3]=[CH2:4]
bonds: broken C2–C3, C4–H5; formed C1–H5
barrier: 57.1 ± 0.4 kcal/mol
reaction energy: 19.5 ± 0.4 kcal/mol

reactant: CC[C:3](C=[O:4])([C:2]#[CH:1])[CH2:5]C
product: CC[c:3]1c[o:4][cH:1][c:2]1[CH2:5]C
bonds: broken C3–C5; formed C1–O4, C2–C5
barrier: 77.0 ± 0.4 kcal/mol
reaction energy: -33.8 ± 0.4 kcal/mol